Isomers, calculated energies in kcal/mol (gas phase, no zero-point energy; best shapes found)

| isomer | energy |
|---|---|
| CC(=O)/C(C)=C/C(C)N | 0.0 |
| CC(=O)/C(C)=C\C(C)N | 2.0 ± 0.6 |
| CC1=C(C)[C@@H]([C@H](C)N)O1 | 22.2 ± 0.6 |

| isomer | energy |
|---|---|
| C/N=C(/C)C(=S)Cl | 0.0 |
| CN=C=C(Cl)SC | 15.5 ± 0.5 |
| C=N/[C-]=C(/Cl)[SH+]C | 72.8 ± 0.5 |

| isomer | energy |
|---|---|
| C[C@@H]1C(=O)CC[C@@H]1N | 0.0 |
| C[C@@H]1C(=N)CC[C@H]1O | 8.3 ± 0.6 |
| C=C(N)C(C)C(=C)O | 21.9 ± 0.6 |
| C[C@@H]1C(=N)C[C@@]1(C)O | 24.7 ± 0.6 |
| C=C1N[C@@](C)(O)[C@@H]1C | 25.6 ± 0.6 |
| C[C@@H]1[C@]2(N)CC[C@]12O | 44.0 ± 0.6 |
| C=C([O-])C(C)C(C)=[NH2+] | 49.2 ± 0.6 |

| isomer | energy |
|---|---|
| OC(Cl)(Cl)O[SiH2]N=C=S | 0.0 |
| S=C1N[SiH2]OC(Cl)(Cl)O1 | 11.4 ± 0.6 |
| SC1=N[SiH2]OC(Cl)(Cl)O1 | 16.3 ± 0.6 |

| isomer | energy |
|---|---|
| N#CC#CC(=O)F | 0.0 |
| N#CC(F)=C=C=O | 11.8 ± 0.5 |
| N#CC1=C(F)C1=O | 26.9 ± 0.5 |

| isomer | energy |
|---|---|
| C=NP(N)OC(=N)C#CCl | 0.0 |
| C=NP(N)OC#CC(=N)Cl | 5.2 ± 0.7 |
| C=NP(N)OC1=C2[C-](Cl)[NH+]12 | 96.5 ± 0.7 |

| isomer | energy |
|---|---|
| C[C@@H]1COCCP[C@H]1N | 0.0 |
| C/C(=C\N)COCCP | 14.0 ± 0.6 |
| CC(C=N)COCCP | 14.3 ± 0.6 |

| isomer | energy |
|---|---|
| C=C=C(O)C(F)(F)C(=O)O | 0.0 |
| O=C(O)C(F)(F)/C=C1\CO1 | 4.2 ± 0.7 |
| O=C(O)C(F)(F)C#CCO | 5.8 ± 0.7 |
| O=C(O)C(F)=C=C(F)CO | 7.1 ± 0.7 |

| isomer | energy |
|---|---|
| C[C@]1(F)[C@H]([SiH3])[SiH2]OC[C@@H]1N | 0.0 |
| C[C@@]1(F)[C@@H](N)CO[C@H]1[SiH2][SiH3] | 46.6 ± 0.7 |
| C=C(N)[C@@](C)(F)[C@@H](O)[SiH2][SiH3] | 49.5 ± 0.7 |
| C[C@](F)(C1[SiH2][SiH2]1)[C@@H](N)CO | 57.6 ± 0.7 |
| C[C@@]1(F)[C@@H]([NH3+])[CH-]O[C@H]1[SiH2][SiH3] | 120.0 ± 0.7 |

| isomer | energy |
|---|---|
| O=C1COC(=O)O1 | 0.0 |
| O=c1occ(O)o1 | 23.6 ± 0.3 |
| O=C=COC(=O)O | 32.0 ± 0.3 |
| O=C(O)C1OC1=O | 33.0 ± 0.3 |
| O=C1O[C]C(O)O1 | 68.4 ± 0.3 |